Calculated reactions, lowest barriers found (gas phase, electronic energies; reactants and products apart; closed-shell steps only)

reaction, barrier, reaction energy (kcal/mol)
O=C=NC(=S)N=C=O >> O=C=NC1=NC(=O)S1  12.0 ± 0.6  10.7 ± 0.6
O=C=NC(=S)N=C=O >> O=C=NC(=O)N=C=S  35.4 ± 0.6  -4.9 ± 0.6
O=C=NC(=S)N=C=O >> N#COC(=O)N=C=S  48.1 ± 0.6  21.7 ± 0.6
O=C=NC(=S)N=C=O >> O=C1N=C2SN2C1=O  69.2 ± 0.7  66.1 ± 0.6
C=CC(N)N=C=O >> N#COC/C=C/N  29.4 ± 0.5  20.6 ± 0.5
C=CC(N)N=C=O >> C=C/C=N\C(N)=O  45.8 ± 0.5  -5.2 ± 0.5
C=CC(N)N=C=O >> N[C@@H]1[C@@H]2CC(=O)N12  50.4 ± 0.5  28.9 ± 0.5
C=CC(N)N=C=O >> C=C=CN.N#CO  52.4 ± 0.5  54.8 ± 0.5
C=CC(N)N=C=O >> NC1=NC(=O)CC1  66.0 ± 0.5  -26.5 ± 0.5
C=CC(=S)NN.ClC(Cl)=C1CS1 >> NNC1=CCC(Cl)(Cl)C2(CS2)S1  24.8 ± 0.8  -34.0 ± 0.9
C=CC(=S)NN.ClC(Cl)=C1CS1 >> NNC(=S)C1CCC(=C(Cl)Cl)S1  27.5 ± 2.2  -54.5 ± 0.8
C=CC(=S)NN.ClC(Cl)=C1CS1 >> C=C/C(=N/N)SC1(C(Cl)Cl)CS1  39.1 ± 0.9  -23.5 ± 0.9
C=CC(=S)NN.ClC(Cl)=C1CS1 >> C=C=C(NN)SC1(C(Cl)Cl)CS1  43.1 ± 0.9  1.4 ± 0.9
C=CC(=S)NN.ClC(Cl)=C1CS1 >> CC(C(=S)NN)C(Cl)(Cl)C1=CS1  49.1 ± 0.9  0.7 ± 0.9
CC(Cl)B(N)O.PN1C=CCC1 >> C[C@@H](Cl)B(N)O[C@@H]1CCN(P)C1  60.0 ± 0.8  -8.8 ± 0.8
CC(Cl)B(N)O.PN1C=CCC1 >> C[C@@](Cl)(B(N)O)[C@@H]1CCN(P)C1  79.2 ± 0.9  -19.2 ± 0.8
CN[C@@](S)(O[C@H](C)O)SN=O >> C[NH2+][C@@]([S-])(O[C@H](C)O)SN=O  26.4 ± 0.8  6.6 ± 0.8
CN[C@@](S)(O[C@H](C)O)SN=O >> CC(O)O.CNC(=S)SN=O  39.5 ± 0.8  -6.3 ± 0.8
CN[C@@](S)(O[C@H](C)O)SN=O >> CC=O.CNC(O)(S)SN=O  50.8 ± 0.8  12.7 ± 0.8
FC1=C[C@@]2(Br)[C@@H](F)[C@@]12Cl >> FC1=C(Cl)C(F)C(Br)=C1  15.1 ± 2.1  -42.3 ± 0.6
CC1(C(S)Cl)CC1 >> CC1(C=S)CC1.Cl  36.5 ± 0.5  12.5 ± 0.5
CC1(C(S)Cl)CC1 >> CC[C@@]1(C)S[C@H]1Cl  51.9 ± 0.5  -9.9 ± 0.5
CC1(C(S)Cl)CC1 >> C/C(=C/S)CCCl  57.9 ± 0.5  -8.0 ± 0.5
CC1(C(S)Cl)CC1 >> CC1(C(=S)Cl)CC1.[H][H]  86.7 ± 0.5  28.9 ± 0.5
CC(S)C#CF >> CC=C=C(F)S  46.2 ± 0.5  -15.8 ± 0.4